Isomers by computed energy, eV (gas phase, electronic energies; best shapes found; machine-learned potential, ±0.03 eV)

C[C@H]1CCC[C@@]1(C=O)C(=O)S  0.00
C[C@H]1CCC[C@@]1(C=O)C(O)=S  0.06
C/C=C/CC/C(C=O)=C(/O)S  0.74
C=CCC(C)/C(=C\O)C(O)=S  0.96

CNOC(N)(SN)C(=O)S  0.00
CNOC(N)(SN)C(O)=S  0.13
CNOC([O-])(S)C(=[NH2+])SN  0.96

N[C@@]12C[C@H](C=S)[C@@H](C1)C2  0.00
C=C/C=C(/N)C/C=C/S  0.07
C/C=C\C(=N)C/C=C/S  0.09
NC1(C/C=C/S)C=CC1  0.71
S/C=C/C[C@]12CC[C@H]1N2  1.07

COC1=NC(C)CN=C1  0.00
COC1=NC=CN(C)C1  0.29
COC1=CN(C)CC=N1  0.90
C=C/N=C(\C=N\C)OC  1.00
COC1=NCC=[N+](C)[CH-]1  1.20
COC1=C[NH+](C)C=C[N-]1  1.93

CC1=NCC(C)(CO)O1  0.00
C[C@@H]1N=C[C@](C)(CO)O1  0.51
C[C@]1(CO)CN2C[C@H]2O1  1.55
C=C(CO)CN1CC1O  2.14
CC(O)(CO)CN1C=C1  3.56

CC[Si@]1(F)CO[C@H](C)[C@]1(C)Cl  0.00
C=C[C@](C)(Cl)[Si@](F)(CC)CO  0.51
C/C=[Si](/F)CO[C@H](C)[C@H](C)Cl  2.23

C=C(SC)C(C)CC  0.00
CC/C(C)=C(/C)SC  0.03
C=CC(C)(CC)SC  0.14
C=C[C@@H](C)[C@@H](C)SC  0.21
CSC1(C)[C@H](C)[C@H]1C  0.30

ClC1=C(Br)SSCC#C1  0.00
S=C(Br)C#CC(=S)CCl  0.13
S=C(Br)C(Cl)=C=C1CS1  0.40
S=C=C(Cl)C#CCSBr  0.50
ClC1=C(Br)SCC2=C1S2  0.60

CC1(C=O)CCC1=S  0.00
C=C(C=O)CCC=S  0.01
CC1(C=O)CC=C1S  0.26
C/C(=C/O)CC=C=S  0.48
CC12CC=C1SOC2  1.24

NC1CCOCC1  0.00
CCC(N)CC=O  0.04
NCC1CCOC1  0.27
C=CC(N)CCO  0.60
CCOCCC=N  0.66
[NH3+]C1[CH-]COCC1  3.27